Loss of water, calculated (gas phase, electronic energies; products apart; closed-shell steps only; machine-learned potential)

barrier, reaction energy in kcal/mol
C=C=NC[C@@](C)(F)[C@H](O)S | C=C=NCC(C)(F)C=S.O | 40.8 ± 0.7 | 14.1 ± 0.7
N#Cc1ccc(/C=C/C(O)S)cc1 | N#Cc1ccc(/C=C/C=S)cc1.O | 42.4 ± 0.9 | 7.5 ± 0.9
OC(O)/C=C/c1ccncc1 | O.O=C/C=C/c1ccncc1 | 46.2 ± 0.8 | 6.7 ± 0.8
O=C(O)C/C=C\CO | C=C/C=C\C(=O)O.O | 52.3 ± 0.3 | 5.6 ± 0.3
COC(=O)/C(Br)=C1\NC1O | COC(=O)/C(Br)=C1C=N/1.O | 59.0 ± 0.7 | 22.9 ± 0.7
C=CCC(O)C=C | C=C/C=C/C=C.O | 67.8 ± 0.3 | 4.6 ± 0.3
CP(C)C(O)/C=C\CO | CP(C)/C=C/C=C\O.O | 69.0 ± 0.6 | 1.7 ± 0.6
C=CC(O)CCl | C=C/C=C/Cl.O | 71.8 ± 0.4 | 10.6 ± 0.4
C=CC(O)C#CC | C=C=C=CC=C.O | 71.8 ± 0.3 | 16.0 ± 0.3
C=C=C(O)C(C)(O)[SiH3] | C=C=C(O)C(=C)[SiH3].O | 72.7 ± 0.6 | 7.5 ± 0.6
CSC(O)/C=C\F | CSC=C=CF.O | 73.9 ± 0.5 | 25.2 ± 0.5
C/C(CCl)=C(\C)[C@@]1(O)C[C@@H]1O | C/C(CCl)=C(\C)C1=CC1O.O | 74.2 ± 0.8 | 28.0 ± 0.8
COC(O)/C=C/c1ccc(F)cc1 | COC=C=Cc1ccc(F)cc1.O | 77.0 ± 0.9 | 29.5 ± 0.9
CC(C)(C)/C=C/C(O)c1ccncc1 | CC(C)(C)C=C=Cc1ccncc1.O | 79.3 ± 1.0 | 18.5 ± 1.0
COC(O)/C=C/CF | COC=C=CCF.O | 79.5 ± 0.6 | 30.4 ± 0.6
OC/C=C/C1CO1 | C=C=CC1CO1.O | 79.8 ± 0.3 | 22.9 ± 0.3
CO/C=C/C(O)CO | C=C(O)/C=C/OC.O | 80.0 ± 0.3 | 4.3 ± 0.3
C=CC(O)CC#N | C=C=CCC#N.O | 82.0 ± 0.5 | 25.1 ± 0.5
N#CC/C=C/C(O)C#N | N#C/C=C/C=C/C#N.O | 83.3 ± 0.6 | 3.8 ± 0.6